Calculated relative energies of isomers, kcal/mol (gas phase, electronic energies; best shapes found; machine-learned potential, ±0.5 kcal/mol)

isomer,energy
CCOC(C)SBO,0.0
C[C@H](BO)O[C@@H](C)S,19.3
CC1[OH+]C(C)[BH-](O)S1,40.9

---

isomer,energy
BOCC(O)OC,0.0
[BH3-][OH+]CC(=O)OC,20.9
COC1(O)[BH2-][OH+]C1,35.7
[BH3-][OH+]/C=C(/O)OC,53.9